Calculated relative energies of isomers, kcal/mol (gas phase, no zero-point energy; best shapes found; machine-learned potential, ±0.6 kcal/mol)

C/C=C(/S)[SiH2]CC=O  0
C[C@H]1S[C@]12OCC[SiH2]2  5
C=CC1(S)OCC[SiH2]1  10
C=CC(=S)[SiH2]CCO  11
C=C[SiH2]C(O)(S)C=C  17
C=C=C(S)[SiH2]CCO  24